Easiest reactions found, calculated (electronic energies, gas phase; reactants and products apart; closed-shell steps only)

reaction, barrier, reaction energy (eV)
C=CC(CC)(CN)SC -> C/C=C(/CC)CN.C=S | 1.78 ± 0.03 | +1.19 ± 0.03
C=CC(CC)(CN)SC -> C/C=C(\CC)SC.C=N | 2.31 ± 0.03 | +0.96 ± 0.03
C=CC(CC)(CN)SC -> CC[C@]1(SC)CN[C@H]1C | 3.27 ± 0.03 | +0.30 ± 0.03
C=CC(CC)(CN)SC -> CC[C@]1(SC)[C@@H](C)[C@@H]1N | 3.33 ± 0.09 | +0.16 ± 0.03
C=CC(CC)(CN)SC -> C=CC(CC)SC.C=N | 4.42 ± 0.03 | +1.04 ± 0.03
C=C=CPC -> C#CC.C=P | 1.97 ± 0.02 | +1.30 ± 0.02
C=C=CPC -> C=C/C=P/C | 2.04 ± 0.02 | -0.60 ± 0.02
C=C=CPC -> C=CC#[PH]C | 2.62 ± 0.02 | +1.73 ± 0.02
N=C1C=CO1.O=C(F)PCF -> NC1(O/C(F)=P/CF)C=CO1 | 1.15 ± 0.03 | +0.45 ± 0.03
N=C1C=CO1.O=C(F)PCF -> N=C1CC(O/C(F)=P/CF)O1 | 1.22 ± 0.03 | -0.42 ± 0.03
N=C1C=CO1.O=C(F)PCF -> OC(F)(/N=C1/C=CO1)PCF | 1.98 ± 0.03 | +0.09 ± 0.03
C=NO[C@](C)(P)[C@@](C)(F)Cl -> CC(=P)C(C)(F)Cl.CN=O | 2.21 ± 0.03 | +1.13 ± 0.03
C=NO[C@](C)(P)[C@@](C)(F)Cl -> C[C@@]1([C@@](C)(F)Cl)ONCP1 | 2.31 ± 0.03 | -0.51 ± 0.03
C=NO[C@](C)(P)[C@@](C)(F)Cl -> C=NO.CC(=P)C(C)(F)Cl | 2.37 ± 0.03 | +0.57 ± 0.03
C=NO[C@](C)(P)[C@@](C)(F)Cl -> C=NOC(C)(P)C(=C)F.Cl | 2.58 ± 0.03 | +0.89 ± 0.03
C=NO[C@](C)(P)[C@@](C)(F)Cl -> C=C(P)C(C)(F)Cl.CN=O | 2.60 ± 0.03 | +1.25 ± 0.03
C=NO[C@](C)(P)[C@@](C)(F)Cl -> C=NOC(C)(P)C(=C)Cl.F | 2.77 ± 0.03 | +0.68 ± 0.03
C=NO[C@](C)(P)[C@@](C)(F)Cl -> [CH]NO[C@](C)(P)[C@@](C)(F)Cl | 3.49 ± 0.03 | +1.83 ± 0.03
CC[C@](C)(F)[C@@](C)(O)OC -> CCC(C)(F)C(C)=O.CO | 2.05 ± 0.03 | +0.39 ± 0.03
CC[C@](C)(F)[C@@](C)(O)OC -> C=C(CC)C(C)(O)OC.F | 2.38 ± 0.03 | +0.75 ± 0.03
CC[C@](C)(F)[C@@](C)(O)OC -> C=C(OC)C(C)(F)CC.O | 2.86 ± 0.03 | +0.68 ± 0.03
CC[C@](C)(F)[C@@](C)(O)OC -> C.CCC(C)(F)C(=O)OC | 3.42 ± 0.03 | -0.17 ± 0.03
CC[C@](C)(F)[C@@](C)(O)OC -> CCC(C)F.COC(C)=O | 3.63 ± 0.03 | -0.13 ± 0.03
C=C=C=C(N)/C(C)=C\C -> C=CC1=C(N)C1(C)C=C | 1.94 ± 0.03 | +0.36 ± 0.03
C=C=C=C(N)/C(C)=C\C -> CC#CC(=N)/C(C)=C\C | 2.05 ± 0.03 | -0.45 ± 0.03
C=C=C=C(N)/C(C)=C\C -> C=C=CC(=N)/C(C)=C\C | 2.15 ± 0.03 | -0.44 ± 0.03
C=C=C=C(N)/C(C)=C\C -> CC1=C(N)C#CCC1C | 2.45 ± 0.03 | +0.68 ± 0.03
C=C=C=C(N)/C(C)=C\C -> C=C=C1[C@H](N)[C@@]1(C)C=C | 2.76 ± 0.09 | +0.72 ± 0.03